Easiest reactions found, calculated (electronic energies, gas phase; products apart; ±0.5 kcal/mol)

C=C(CN=O)OC
* C=C(/C=[NH+]\[O-])OC, ΔE = -8.5 kcal/mol, barrier 46.6 kcal/mol  ([1,2] hydrogen shift)
* C=C(/C=N/O)OC, ΔE = -16.7 kcal/mol, barrier 59.2 kcal/mol  ([1,3] hydrogen shift)
* COC1C=NOC1, ΔE = -20.1 kcal/mol, barrier 61.0 kcal/mol
* C#COC.C=NO, ΔE = 36.1 kcal/mol, barrier 70.4 kcal/mol